Calculated reactions, lowest barriers found (gas phase, electronic energies; products apart; machine-learned potential, ±2 kJ/mol)

reaction, barrier, reaction energy (kJ/mol)
C[C@H](O)[C@](C)(F)SN>>C=C(SN)C(C)O.F  190  75
C[C@H](O)[C@](C)(F)SN>>CC(=O)C(C)F.[NH3+][S-]  302  122
C[C@H](O)[C@](C)(F)SN>>C=CC(C)(F)SN.O  306  69
C[C@H](O)[C@](C)(F)SN>>C.CC(F)(C=O)SN  382  71
C[C@H](O)[C@](C)(F)SN>>CC(F)SN.CC=O  396  74